Loss of propene: 12 computed examples (electronic energies, gas phase; products apart; closed-shell steps only)

reaction energy in kcal/mol
- CCCOC(C)=C(C)C → C=CC.CC(=O)C(C)C: +2.4 ± 0.4
- CCCOC(C)S → C=CC.CC(O)S: +15.9 ± 0.5
- C=CCOCC(=C)CO → C=C(C=O)CO.C=CC: -2.4 ± 0.4
- C=NC(=S)NC(C)C → C=CC.C=NC(=N)S: +36.5 ± 0.6
- C=CC(CF)SC → C=CC.FCC=S: +23.8 ± 0.5
- C=CCC(C)C(C)(C)Br → C=CC.C=CC(C)(C)Br: +23.4 ± 0.6
- C=CCOCC(C)(C)N → C=CC.CC(C)(N)C=O: +2.4 ± 0.6
- CC/C=C(/CS)C(C)CCC → C/C=C(\CS)CCC.C=CC: +21.6 ± 0.8
- C/C=C\[C@]1(O)CSC[C@H](C)O1 → C=CC.CC1CSCC(=O)O1: +6.3 ± 0.8
- C=C(C)C(=N)CSC → C=CC.CSCC#N: +12.1 ± 0.6
- CC1CBC(=O)/C1=C/F → C=CC.FC=C=C1BO1: +51.6 ± 0.6
- C=NC(=S)NC(C)C → C=CC.C=NC(N)=S: +23.8 ± 0.6